Computed reactions, easiest found (gas phase, no zero-point energy; relative to separate molecules; ±0.8 kcal/mol)

Reactant: C=CC(=O)CN.FC(F)C1=CN1
Product: NCC1=CC[C@]2(C(F)F)N[C@@H]2O1
Reaction energy: -75.1 kcal/mol
Barrier: 3.9 kcal/mol

Reactant: C=CC(=O)CN.FC(F)C1=CN1
Product: C=CC(O)(CN)N1C=C1C(F)F
Reaction energy: -13.9 kcal/mol
Barrier: 26.8 kcal/mol